Ring closure (ring of 3): 4 computed examples (gas phase, electronic energies; machine-learned potential)

barrier, reaction energy in kJ/mol
[OH+]=CCS | OC1C[SH+]1 | 43 ± 1 | -8 ± 1
O=C1COC/C1=[NH+]/S[O-] | O=C1COCC12NS2=O | 80 ± 9 | -7 ± 3
C[C@]12CPC(=CS1)[C@H]2F | CC12C[PH]3=C(C3S1)C2F | 85 ± 3 | 81 ± 3
C=C1CNC2=C(N)C1(C)C2 | C=C1C[NH+]2[C-]3CC1(C)C32N | 115 ± 3 | 67 ± 3